Calculated reaction energies (gas phase, electronic energies; products apart; ±0.6 kcal/mol)

C=CC1=C(C)[S:1][CH:2]=C=C1>>C=C/C(=C/C#[CH:2])C(C)=[S:1]
broken S1–C2
ΔE +1.6 kcal/mol

C1=CSC([CH3:2])=C(C=[CH2:1])C=1>>C1=CSC(=[CH2:2])/C(=C\[CH3:1])C=1
broken C2–H3; formed C1–H3
ΔE +8.5 kcal/mol

C=CC1=C(C)[S:1][CH:2]=C=C1>>C=C/C(=C\C#[CH:2])C(C)=[S:1]
broken S1–C2
ΔE +2.1 kcal/mol

CC1=C([CH:2]=[CH2:1])[CH:4]=[C:3]=CS1>>CC1=C2[C@@H:2]3[CH2:1][C:3](=CS1)[C@H:4]23
formed C1–C3, C2–C4
ΔE +37.1 kcal/mol

C[B:1]1[O:2][C@@H:3](O)[C@@:4]1(C)Cl>>C/[C:4](Cl)=[CH:3]/O.C[B:1]=[O:2]
broken B1–C4, O2–C3
ΔE +1.7 kcal/mol

C[C@]1(Cl)[B:1](C)[O:2][C@H:3]1[OH:4]>>CC(Cl)([B:1](C)[OH:4])[CH:3]=[O:2]
broken B1–O2, C3–O4; formed B1–O4
ΔE -14.0 kcal/mol

CB1O[C@@H](O)[C@@:1]1([CH3:2])[Cl:3]>>CB1OC(O)[C:1]1=[CH2:2].[ClH:3]
broken C1–Cl3, C2–H4; formed Cl3–H4
ΔE +22.0 kcal/mol

C[C@]1(Cl)[B:1](C)[O:2][C@H:3]1O>>CC(Cl)([BH:1]C)[C:3](O)=[O:2]
broken B1–O2, C3–H4; formed B1–H4
ΔE +17.1 kcal/mol